Lowest calculated barriers found (electronic energies, gas phase; reactants and products apart; closed-shell steps only; from a machine-learned potential)

reactant: C#Cc1nson(N=O)s1.S=C1C=CC1
product: O=NN1O[S+]=NC(=C=CC2C=C([S-])C2)S1
barrier: 21.1 ± 1.1 kcal/mol
reaction energy: 11.1 ± 2.3 kcal/mol

reactant: C#Cc1nson(N=O)s1.S=C1C=CC1
product: O=Nn1osnc(C2=CSC3=CC2C3)s1
barrier: 26.4 ± 1.1 kcal/mol
reaction energy: -11.8 ± 1.1 kcal/mol

reactant: C#Cc1nson(N=O)s1.S=C1C=CC1
product: C=C(c1nson(N=O)s1)C1C=CC1=S
barrier: 31.9 ± 1.1 kcal/mol
reaction energy: -42.8 ± 1.1 kcal/mol

reactant: C#Cc1nson(N=O)s1.S=C1C=CC1
product: O=NN1OSNC(=C=CC2C=CC2=S)S1
barrier: 69.3 ± 1.1 kcal/mol
reaction energy: -16.8 ± 1.1 kcal/mol

* * *

reactant: C=CNOC#CC
product: CC(=C=O)CC=N
barrier: 6.0 ± 0.5 kcal/mol
reaction energy: -76.4 ± 0.5 kcal/mol

* * *

reactant: CC(C)(C)/C=C/C(=O)OCC=O
product: CC(C)(C)[C@@H]1C=C2OC[C@@H](O2)O1
barrier: 64.6 ± 0.5 kcal/mol
reaction energy: 51.1 ± 0.5 kcal/mol

reactant: CC(C)(C)/C=C/C(=O)OCC=O
product: CC(C)(C)/C=C/C(=O)O.[C]1CO1
barrier: 79.4 ± 0.5 kcal/mol
reaction energy: 71.7 ± 0.5 kcal/mol

* * *

reactant: N#C[C@@]1(F)O[C@@H]1[C@H](N)N=N
product: F.N#CC(=O)CC(=N)N=N
barrier: 53.8 ± 0.7 kcal/mol
reaction energy: -13.0 ± 0.7 kcal/mol

* * *

reactant: C[C@@H]1C/C(=N/[C@@H](C)CN)O1
product: C=CC.CC(CN)N=C=O
barrier: 52.0 ± 0.7 kcal/mol
reaction energy: -1.2 ± 0.7 kcal/mol

* * *

reactant: N#CCOC(=O)/C=C\N
product: NC1CC(=O)OC=C=N1
barrier: 65.0 ± 0.6 kcal/mol
reaction energy: 44.8 ± 0.6 kcal/mol

reactant: N#CCOC(=O)/C=C\N
product: N#CCO.N=CC=C=O
barrier: 70.2 ± 0.6 kcal/mol
reaction energy: 44.0 ± 0.6 kcal/mol

reactant: N#CCOC(=O)/C=C\N
product: N#CC=O.NCC=C=O
barrier: 77.3 ± 0.6 kcal/mol
reaction energy: 50.2 ± 0.6 kcal/mol

reactant: N#CCOC(=O)/C=C\N
product: C=C=NOC(=O)/C=C\N
barrier: 82.0 ± 0.6 kcal/mol
reaction energy: 59.6 ± 0.6 kcal/mol

reactant: N#CCOC(=O)/C=C\N
product: N#CCOC(O)=C=CN
barrier: 82.5 ± 0.6 kcal/mol
reaction energy: 51.2 ± 0.6 kcal/mol

reactant: N#CCOC(=O)/C=C\N
product: N=C1COC(=C=CN)O1
barrier: 112.0 ± 0.6 kcal/mol
reaction energy: 47.0 ± 0.6 kcal/mol

* * *

reactant: CC1(O)C=C=CCN1
product: C#C/C=C(\C)O.C=N
barrier: 32.6 ± 0.6 kcal/mol
reaction energy: 9.0 ± 0.6 kcal/mol

reactant: CC1(O)C=C=CCN1
product: CC(=O)C=C=CCN
barrier: 35.7 ± 0.6 kcal/mol
reaction energy: -23.5 ± 0.6 kcal/mol

reactant: CC1(O)C=C=CCN1
product: C#CCC(C)(O)N=C
barrier: 50.8 ± 0.6 kcal/mol
reaction energy: -11.3 ± 0.6 kcal/mol

reactant: CC1(O)C=C=CCN1
product: CC1=NCC=C=C1.O
barrier: 52.9 ± 0.6 kcal/mol
reaction energy: 9.5 ± 0.6 kcal/mol

* * *

reactant: CC1=C([SiH3])[SiH2][C@@H](N)[C@@H]1C
product: C[C@H]1[C@@H]2N[C@@]1(C)[C@H]([SiH3])[SiH2]2
barrier: 70.9 ± 0.6 kcal/mol
reaction energy: 16.2 ± 0.6 kcal/mol

reactant: CC1=C([SiH3])[SiH2][C@@H](N)[C@@H]1C
product: CC(=C=[SiH2])[C@@H](C)[C@H](N)[SiH3]
barrier: 72.6 ± 0.6 kcal/mol
reaction energy: 53.9 ± 0.6 kcal/mol

reactant: CC1=C([SiH3])[SiH2][C@@H](N)[C@@H]1C
product: C.CC1=CC(N)[SiH]=C1[SiH3]
barrier: 85.7 ± 0.7 kcal/mol
reaction energy: 38.1 ± 0.6 kcal/mol

reactant: CC1=C([SiH3])[SiH2][C@@H](N)[C@@H]1C
product: CC/C(C)=C(/[SiH3])[SiH2]C=N
barrier: 101.3 ± 0.6 kcal/mol
reaction energy: 16.5 ± 0.6 kcal/mol

* * *

reactant: C[C@@H]1SCC[C@@H](CF)C1=O
product: C/C=C(/O)C(CF)CC=S
barrier: 60.0 ± 0.7 kcal/mol
reaction energy: 28.5 ± 0.7 kcal/mol

reactant: C[C@@H]1SCC[C@@H](CF)C1=O
product: C/C=C(\O)C(CF)CC=S
barrier: 60.9 ± 0.7 kcal/mol
reaction energy: 27.0 ± 0.7 kcal/mol

* * *

reactant: COC(O)(CN=O)/N=C\F
product: C=NO.COC(=O)/N=C\F
barrier: 34.4 ± 0.7 kcal/mol
reaction energy: -15.8 ± 0.7 kcal/mol

reactant: COC(O)(CN=O)/N=C\F
product: CO.O=NCC(=O)/N=C\F
barrier: 42.8 ± 0.7 kcal/mol
reaction energy: 10.5 ± 0.7 kcal/mol

reactant: COC(O)(CN=O)/N=C\F
product: C=O.O=NC/C(O)=N/CF
barrier: 47.1 ± 0.7 kcal/mol
reaction energy: 11.7 ± 0.7 kcal/mol

reactant: COC(O)(CN=O)/N=C\F
product: CO[C@@]1(O)C=NO[C@H](F)N1
barrier: 58.9 ± 0.7 kcal/mol
reaction energy: -24.6 ± 0.7 kcal/mol

reactant: COC(O)(CN=O)/N=C\F
product: COC(=C/N=O)/N=C\F.O
barrier: 59.9 ± 0.7 kcal/mol
reaction energy: 11.4 ± 0.7 kcal/mol

* * *

reactant: COC(=O)/C=C/CF
product: COC1=CC(CF)O1
barrier: 60.9 ± 0.6 kcal/mol
reaction energy: 40.8 ± 0.6 kcal/mol

reactant: COC(=O)/C=C/CF
product: C=O.O=C=CCCF
barrier: 72.0 ± 0.6 kcal/mol
reaction energy: 35.9 ± 0.6 kcal/mol

reactant: COC(=O)/C=C/CF
product: COC(O)=C=CCF
barrier: 76.4 ± 0.6 kcal/mol
reaction energy: 47.0 ± 0.6 kcal/mol

reactant: COC(=O)/C=C/CF
product: C=C=CC(=O)OC.F
barrier: 77.3 ± 0.6 kcal/mol
reaction energy: 23.8 ± 0.6 kcal/mol

reactant: COC(=O)/C=C/CF
product: CO.O=C=C=CCF
barrier: 84.3 ± 0.6 kcal/mol
reaction energy: 58.0 ± 0.6 kcal/mol

reactant: COC(=O)/C=C/CF
product: CO.O=C=C/C=C\F
barrier: 92.2 ± 0.6 kcal/mol
reaction energy: 39.4 ± 0.6 kcal/mol

reactant: COC(=O)/C=C/CF
product: CO/C(O)=C\C=C/F
barrier: 96.7 ± 0.6 kcal/mol
reaction energy: 23.6 ± 0.6 kcal/mol

reactant: COC(=O)/C=C/CF
product: C=O.O[C]/C=C/CF
barrier: 104.5 ± 0.6 kcal/mol
reaction energy: 87.3 ± 0.6 kcal/mol

* * *

reactant: CCC(O)(CCO)C(=O)S
product: CCC(O)(CCO)C(O)=S
barrier: 36.8 ± 0.7 kcal/mol
reaction energy: 5.7 ± 0.7 kcal/mol

reactant: CCC(O)(CCO)C(=O)S
product: CCC1(O)CCOC1=O.S
barrier: 44.0 ± 0.7 kcal/mol
reaction energy: 2.2 ± 0.7 kcal/mol

reactant: CCC(O)(CCO)C(=O)S
product: CCC(=O)CCO.S.[C-]#[O+]
barrier: 52.1 ± 0.7 kcal/mol
reaction energy: 19.2 ± 0.7 kcal/mol

reactant: CCC(O)(CCO)C(=O)S
product: C=C.OCC/C(O)=C(\O)S
barrier: 68.5 ± 0.7 kcal/mol
reaction energy: 46.8 ± 0.7 kcal/mol

reactant: CCC(O)(CCO)C(=O)S
product: CC/C(=C\CO)C(=O)S.O
barrier: 77.8 ± 0.7 kcal/mol
reaction energy: 17.8 ± 0.7 kcal/mol